Calculated reactions, lowest barriers found (electronic energies, gas phase; products apart; closed-shell steps only; ±0.7 kcal/mol)

From C#CCN(CCO)C(=O)O
  C=C=CO/C(O)=N/CCO   Ea = 55.3 kcal/mol, ΔE 24.0 kcal/mol  ([3,3] sigmatropic shift)
  C=C=C.O=C(O)/N=C/CO   Ea = 59.0 kcal/mol, ΔE 20.3 kcal/mol
  C=C1CN1CCO.O=C=O   Ea = 62.6 kcal/mol, ΔE 7.3 kcal/mol  (loss of carbon dioxide)
  C=C1CN(CCO)C(=O)O1   Ea = 64.8 kcal/mol, ΔE -24.7 kcal/mol
  C#CCN(C=C)C(=O)O.O   Ea = 68.8 kcal/mol, ΔE 9.7 kcal/mol  (loss of water)
  O=C(O)N1CC=COCC1   Ea = 78.4 kcal/mol, ΔE -24.9 kcal/mol